Isomers, calculated energies in kcal/mol (gas phase, no zero-point energy; best shapes found; machine-learned potential, ±0.6 kcal/mol)

| isomer | energy |
|---|---|
| N#CC(CS)C(N)=O | 0.0 |
| N#CC(CS)C(=N)O | 13.3 |
| N#C[C@@H]1CS[C@]1(N)O | 21.5 |

| isomer | energy |
|---|---|
| BC1CCC(C)=C1O | 0.0 |
| BC1=C(O)C(C)(C)C1 | 8.1 |
| BC(=C)C(O)=C(C)C | 12.2 |

| isomer | energy |
|---|---|
| C=C(C)CCC#N | 0.0 |
| C=C1CCC(=N)C1 | 3.1 |
| CC1(C)CC1C#N | 3.8 |
| C=C(C)CC=C=N | 27.1 |
| C=C=NCC(=C)C | 31.5 |
| C=C(C)C1CC1=N | 38.4 |

| isomer | energy |
|---|---|
| C=C1C(=S)[C@@]2(F)CC[C@@H]1C2 | 0.0 |
| C=CC(=S)C1(F)C=CCC1 | 14.2 |
| C=C[C@@H]1S[C@H]2C=CC[C@@]12F | 14.4 |
| FC1=CC(CC=C=S)CC1 | 19.6 |